Computed reactions, easiest found (gas phase, no zero-point energy; products apart; machine-learned potential)

From CC1(N=O)CC=CN1

| product | barrier (kcal/mol) | reaction energy (kcal/mol) | kind |
|---|---|---|---|
| Cc1ccc[nH]1.N=O | 32 ± 1 | 8 ± 1 |  |
| CC(C/C=C\[NH-])=[N+]=O | 58 ± 2 | 37 ± 2 | ring opening |
| C=C(CCC=N)N=O | 72 ± 1 | 12 ± 1 |  |